Easiest reactions found, calculated (electronic energies, gas phase; relative to separate molecules; products apart, ions in contact; from a machine-learned potential)

# NOC1(SC[SiH3])C[SiH2]1
1. N[SiH2]CC(=O)SC[SiH3]; activation energy 90 ± 2 kJ/mol; ΔE = -415 ± 2 kJ/mol
2. NO[SiH2]C[C]SC[SiH3]; activation energy 125 ± 3 kJ/mol; ΔE = -30 ± 2 kJ/mol
3. NOC1=C[SiH2]1.[SiH3]CS; activation energy 274 ± 3 kJ/mol; ΔE = 111 ± 2 kJ/mol

---

# CC1=NCC=N1.N=NC(O)=S
1. CC1=NC(/[NH+]=N\C(=O)[S-])CN1; activation energy 31 ± 3 kJ/mol; ΔE = -53 ± 3 kJ/mol
2. CC1=N[C@H]2CN1[C@](O)(N=N)S2; activation energy 68 ± 3 kJ/mol; ΔE = -47 ± 3 kJ/mol
3. CC1(NNC(O)=S)N=CC=N1; activation energy 71 ± 3 kJ/mol; ΔE = -120 ± 3 kJ/mol
4. Cc1ncc[n-]1.[NH2+]=NC(O)=S; activation energy 93 ± 3 kJ/mol; ΔE = 12 ± 3 kJ/mol
5. CC1=N[C@H]2CN1S[C@]2(O)N=N; activation energy 104 ± 3 kJ/mol; ΔE = -15 ± 3 kJ/mol

---

# O=C1ON2CC2S1
1. C=NC=S.O=C=O; activation energy 152 ± 2 kJ/mol; ΔE = -192 ± 2 kJ/mol
2. Cc1noc(=O)s1; activation energy 215 ± 9 kJ/mol; ΔE = -146 ± 2 kJ/mol
3. O=C(O)SC1C=N1; activation energy 254 ± 2 kJ/mol; ΔE = -81 ± 2 kJ/mol

---

# CC(=C=O)[C@]1(C)O[C@@H]2CN=C21
1. CC1=C(C)[C@@]23O[C@@H]2CN3C1=O; activation energy 21 ± 3 kJ/mol; ΔE = -233 ± 3 kJ/mol
2. C=NC1=COC1(C)C(C)=C=O; activation energy 82 ± 3 kJ/mol; ΔE = -138 ± 3 kJ/mol
3. C=COC(C)(C#N)C(C)=C=O; activation energy 137 ± 3 kJ/mol; ΔE = -229 ± 3 kJ/mol